Calculated reactions, lowest barriers found (gas phase, no zero-point energy; products apart; closed-shell steps only; from a machine-learned potential)

{
  "reactant": "COOC(C)CCOC(C)=O",
  "reactions_kcal_mol": [
    {
      "product": "CC(=O)CCOC(C)=O.CO",
      "reaction_energy": -51,
      "barrier": 44,
      "error": 2,
      "type": "loss of methanol"
    },
    {
      "product": "CC(=O)OCCC(C)OCO",
      "reaction_energy": -63,
      "barrier": 68,
      "error": 1
    },
    {
      "product": "C=C(O)OCCC(C)OOC",
      "reaction_energy": 27,
      "barrier": 75,
      "error": 1,
      "type": "[1,3] hydrogen shift"
    }
  ]
}

{
  "reactant": "CCC(C)OP(=O)(O)O",
  "reactions_kcal_mol": [
    {
      "product": "C=CCC.O=P(O)(O)O",
      "reaction_energy": 19,
      "barrier": 44,
      "error": 1
    },
    {
      "product": "C/C=C\\C.O=P(O)(O)O",
      "reaction_energy": 18,
      "barrier": 45,
      "error": 1
    },
    {
      "product": "C/C=C/C.O=P(O)(O)O",
      "reaction_energy": 17,
      "barrier": 56,
      "error": 1
    },
    {
      "product": "CC1CCP(O)(O)(O)O1",
      "reaction_energy": 29,
      "barrier": 67,
      "error": 1
    },
    {
      "product": "CC1OP(O)(O)(O)C1C",
      "reaction_energy": 30,
      "barrier": 68,
      "error": 1
    }
  ]
}

{
  "reactant": "CC(CCC(N)=O)P(C)(C)=O",
  "reactions_kcal_mol": [
    {
      "product": "CP1(C)(O)CC1CCC(N)=O",
      "reaction_energy": 57,
      "barrier": 66,
      "error": 1
    },
    {
      "product": "CC(CC=C=O)P(C)(C)=O.N",
      "reaction_energy": 39,
      "barrier": 78,
      "error": 1,
      "type": "loss of ammonia"
    },
    {
      "product": "CCC(C)P(C)(C)=O.N=C=O",
      "reaction_energy": 17,
      "barrier": 87,
      "error": 1,
      "type": "loss of isocyanic acid"
    },
    {
      "product": "C.C=[P+]([O-])C(C)CCC(N)=O",
      "reaction_energy": 42,
      "barrier": 98,
      "error": 1,
      "type": "loss of methane"
    }
  ]
}